[R]C(O)(CCN)OC (loss of methanol): calculated barriers for 7 substituents R (gas phase, no zero-point energy; products apart; lowest routes found; ±0.7 kcal/mol)

R = aminomethyl: COC(O)(CN)CCN → CO.NCCC(=O)CN

barrier, reaction energy (kcal/mol)
- dimethylamino  32.8  -3.3
- difluoromethyl  45.1  13.7
- H  45.6  13.7
- ethyl  45.7  10.8
- allyl  46.5  10.5
- aminomethyl  47.2  13.4
- acetyl  48.4  13.6